Computed reactions and their energies (gas phase, electronic energies; products apart; ±3 kJ/mol)

Start: C=C(F)CC1=CCC1ON
1. C=C/C(=C/ON)CC(=C)F; energy change -36 kJ/mol  (ring opening)
2. C=C(F)CC1=CCC1.N=O; energy change 114 kJ/mol
3. C[C@]1(F)C[C@@]12C=C[C@@H]2ON; energy change 44 kJ/mol